Loss of methanethiol, calculated (gas phase, electronic energies; closed-shell steps only)

(barrier; kcal/mol)
C=CC(C)(NC)SC → C=C/C(C)=N\C.CS: 41.7 ± 2.1
CSC(N)/C(C)=C(/O)Cl → C/C(C=N)=C(\O)Cl.CS: 43.7 ± 0.6
CS[C@@](C)(P)[C@H](C)N(C)C[SiH3] → CC(=P)C(C)N(C)C[SiH3].CS: 51.1 ± 0.8
C=CC(C)(B/N=N/CC)SC → C=CC(=C)B/N=N/CC.CS: 54.2 ± 2.2
CSC=C=C(C)CF → C#C/C(C)=C/F.CS: 66.9 ± 2.1
O=C(O)NCCS → C=NC(=O)O.CS: 102.5 ± 0.5